Calculated reactions, lowest barriers found (gas phase, electronic energies; products in contact; machine-learned potential, ±0.018 eV)

From COCO/C(C)=[O+]\CC=O

| product | barrier (eV) | reaction energy (eV) |
|---|---|---|
| C/C=[O+]\CC=O.COC=O | 2.30 | 0.36 |
| C=O.CO/C(C)=[O+]\CC=O | 2.54 | 0.15 |
| C=O.COC1C[O+]=C(C)O1 | 2.55 | -0.20 |